Computed barriers and reaction energies (gas phase, electronic energies; relative to separate molecules; products apart, ions in contact; closed-shell steps only)

C/[CH:3]=N\[CH3:4].C1CS[C:2](=[O:1])N1 → C[C@H:3](N=[CH2:4])[C@:2]1([OH:1])NCCS1 (addition): broken C4–H5; formed O1–H5, C2–C3; barrier 219 ± 3 kJ/mol; energy change +13 ± 3 kJ/mol

C/[CH:3]=N\[CH3:4].C1CS[C:2](=[O:1])N1 → C[C@H:3](N=[CH2:4])[O:1][C@H:2]1NCCS1 (addition): broken C4–H5; formed O1–C3, C2–H5; barrier 237 ± 3 kJ/mol; energy change +50 ± 3 kJ/mol

CC(C)[C:1](N)(C=[NH:2])[CH2:3][NH:4]Cl → CC(C)/[C:1](N)=C/[NH2:2].Cl[N:4]=[CH2:3] (fragmentation): broken C1–C3, N4–H5; formed N2–H5; barrier 160 ± 3 kJ/mol; energy change +73 ± 3 kJ/mol

CC(C)[C:1](N)(C=N)[CH2:2][NH:3][Cl:4] → CC(C)[C:1](=[NH2+])C=N.[CH2:2]=[NH:3].[Cl-:4] (fragmentation): broken C1–C2, N3–Cl4; barrier 221 ± 3 kJ/mol; energy change -37 ± 3 kJ/mol

CC(C)C(N)(C=N)[CH2:1][NH:2][Cl:3] → CC(C)C(N)(C=N)[CH:1]=[NH:2].[ClH:3] (loss of hydrogen chloride): broken C1–H4, N2–Cl3; formed Cl3–H4; barrier 245 ± 9 kJ/mol; energy change -49 ± 3 kJ/mol

CC(C)C(CNCl)([NH2:1])[CH:2]=N → CC(C)C(CNCl)([NH3+:1])[C-:2]=N ([1,3] hydrogen shift): broken C2–H3; formed N1–H3; barrier 267 ± 3 kJ/mol; energy change +260 ± 3 kJ/mol

CC[C:1]([SiH3])=[S:2].NO[C:3]1([Cl:4])[CH2:5][S:6]1 → CC[C:1]([SiH3])([S:2][S:6][C:3](ON)=[CH2:5])[Cl:4] (two become one): broken C3–Cl4, C5–S6; formed C1–Cl4, S2–S6; barrier 116 ± 3 kJ/mol; energy change -115 ± 3 kJ/mol

CC[C:1]([SiH3])=[S:2].NO[C:3]1(Cl)C[S:4]1 → CC[C@:1]1([SiH3])[S:2][C@:3](Cl)(ON)C[S:4]1 (two become one): broken C3–S4; formed C1–S4, S2–C3; barrier 132 ± 3 kJ/mol; energy change -175 ± 3 kJ/mol

C=C(OC)[C@@]12CO[C@@H:1]1[P:2]2[NH2:3] → C=C(OC)C1([P:2]=[NH:3])CO[CH2:1]1 (rearrangement): broken C1–P2, N3–H4; formed C1–H4; barrier 259 ± 3 kJ/mol; energy change +5 ± 3 kJ/mol

C=C(OC)[C@@:1]12P(N)[C@@H:4]1[O:3][CH2:2]2 → C=C(OC)[C:1]1=P(N)=[CH:4]1.[CH2:2]=[O:3] (retro-[3+2] cycloaddition): broken C1–C2, O3–C4; barrier 274 ± 3 kJ/mol; energy change +55 ± 3 kJ/mol

C=C(OC)[C@:1]12[CH2:2]O[C@H:3]1[P:4]2N → C=C(OC)[C:1]1=[CH:3]O[CH2:2][P:4]1N (rearrangement): broken C1–C2, C3–P4; formed C2–P4; barrier 298 ± 9 kJ/mol; energy change -146 ± 3 kJ/mol

CC([CH:2]=[CH2:1])[C:3]#CC(N)=[NH:4] → C[C@H]1[C@H:2]2[CH2:1][NH:4]C(N)=C=[C:3]12 (rearrangement): formed C1–N4, C2–C3; barrier 218 ± 3 kJ/mol; energy change +156 ± 3 kJ/mol

C=CC(C)C#C[C:1](=[NH:2])[NH2:3] → C=CC(C)C#C[C:1]#[N:2].[NH3:3] (loss of ammonia): broken C1–N3, N2–H4; formed N3–H4; barrier 276 ± 3 kJ/mol; energy change +39 ± 3 kJ/mol

C=CC([CH3:1])[C:2]#CC(N)=[NH:3] → C=CC1[CH2:1][C:2]1=C=C(N)[NH2:3] (rearrangement): broken C1–H4; formed C1–C2, N3–H4; barrier 278 ± 3 kJ/mol; energy change +117 ± 3 kJ/mol

C[CH:2](C=[CH2:1])[C:3]#[C:4]C(=N)N → C[C:2]1=C[CH2:1][C:4](C(=N)N)=[CH:3]1 (rearrangement): broken C2–H5; formed C1–C4, C3–H5; barrier 281 ± 3 kJ/mol; energy change -166 ± 3 kJ/mol

C[CH:3](C#[C:4]C(=N)N)[CH:2]=[CH2:1] → C[CH:3]=C=[CH:4]C(=N)N.[CH:1]#[CH:2] (loss of acetylene): broken C1–H5, C2–C3; formed C4–H5; barrier 304 ± 3 kJ/mol; energy change +148 ± 3 kJ/mol

CC(C#CC(=[NH:3])[NH2:4])[CH:2]=[CH2:1] → CC1C#CC(=[NH:4])[NH:3][CH2:1][CH2:2]1 (rearrangement): broken N4–H5; formed C1–N3, C2–H5; barrier 371 ± 3 kJ/mol; energy change +44 ± 3 kJ/mol

CC#Cc1cccc(P(C)([CH3:1])=[O:2])c1 → CC#Cc1cccc(P(C)(=[CH2:1])[OH:2])c1 ([1,3] hydrogen shift): broken C1–H3; formed O2–H3; barrier 242 ± 4 kJ/mol; energy change +152 ± 4 kJ/mol